Calculated reaction energies (gas phase, electronic energies; products apart; closed-shell steps only; ±0.6 kcal/mol)

Reactions of NC1=CB(O)C1(O)CF
* NC(/C=B\O)=C(\O)CF, reaction energy 30.4 kcal/mol
* [NH2+]=C1[C@@H]2[B-](O)(O)[C@]12CF, reaction energy 7.8 kcal/mol
* F.NC1=CB(O)CC1=O, reaction energy -29.5 kcal/mol
* NC1=C(CF)OB(O)C1, reaction energy -41.8 kcal/mol
* N/C(=C/BO)C(=O)CF, reaction energy -1.3 kcal/mol
* N=C1CB(O)C1(O)CF, reaction energy 11.2 kcal/mol
* N=C=CB(O)C(O)CF, reaction energy -0.1 kcal/mol

Reactions of O=C=C(Cl)C1CNCN1
* C1=NCNC1.OC#CCl, reaction energy 48.8 kcal/mol
* OC1=C(Cl)C2CNCN12, reaction energy 3.0 kcal/mol
* O=C1[C@@H](Cl)[C@H]2CNCN12, reaction energy -21.5 kcal/mol
* C=NC(CN)C(Cl)=C=O, reaction energy 7.7 kcal/mol
* C=NCC(N)C(Cl)=C=O, reaction energy 7.2 kcal/mol
* C=NCNCC(Cl)=C=O, reaction energy 13.2 kcal/mol

Reactions of O=C(F)C#C[SiH]1CC1
* O=C1C(F)=C1[SiH]1CC1, reaction energy 27.6 kcal/mol
* O=C=C=C(F)[SiH]1CC1, reaction energy 18.2 kcal/mol
* C=C[SiH2]C#CC(=O)F, reaction energy -8.4 kcal/mol
* C=[Si](C)C#CC(=O)F, reaction energy -1.7 kcal/mol
* OC(F)=C=C=[Si]1CC1, reaction energy 49.5 kcal/mol

Reactions of CCC(C)(C)C(C)(C)N
* C=C(C)C(C)(C)CC.N, reaction energy 13.0 kcal/mol
* CC(C)=N.CCC(C)C, reaction energy 12.1 kcal/mol
* C.CCC(C)(C)C(C)=N, reaction energy 11.0 kcal/mol
* CCC(C)(C)CC(C)N, reaction energy 0.7 kcal/mol